Isomers, calculated energies in kcal/mol (gas phase, no zero-point energy; best shapes found; from a machine-learned potential)

isomer,energy
COC(=O)/C(O)=C(/C)O,0.0
COC(=O)C(O)C(C)=O,0.1 ± 0.4
CO/C(O)=C(\O)C(C)=O,11.2 ± 0.4
C=C(O)C(O)C(=O)OC,12.1 ± 0.4
COC(=O)[C@H]1O[C@@]1(C)O,14.6 ± 0.4
C=C1O[C@](O)(OC)[C@@H]1O,35.8 ± 0.4

isomer,energy
C=CO/C(C)=[O+]\[SiH2]Cl,0.0
CC1=[O+]CC([SiH2]Cl)O1,9.4 ± 0.6
CC1=[O+][SiH2]C(Cl)CO1,10.9 ± 0.6
CC(=O)[O+]1CC1[SiH2]Cl,48.3 ± 0.6

isomer,energy
N#CC(C=O)CO,0.0
N#C[C@H]1CO[C@H]1O,10.4 ± 0.5
N=C=CCOC=O,11.5 ± 0.5

isomer,energy
CC(=O)CC(O)C(=O)CCO,0.0
CC1=C[C@H](O)[C@@](O)(CCO)O1,8.1 ± 0.4
CC1(O)CC(O)=C(CCO)O1,9.8 ± 0.4
CC(=O)C/C(O)=C(\O)CCO,10.5 ± 0.4
C=C(O)CC(O)C(=O)CCO,16.9 ± 0.4

isomer,energy
CC(=O)NCC(=O)C(O)C(N)=O,0.0
C/C(O)=N\CC(=O)C(O)C(N)=O,15.2 ± 0.8
CC(=O)NCC(=O)C(O)C(=N)O,16.3 ± 0.8
CC(=O)NC[C@]1(O)O[C@H]1C(N)=O,18.6 ± 0.8

isomer,energy
CC(N)C/C(CBr)=C(\O)C=S,0.0
C[C@H](N)C[C@](C)(Br)C(O)=C=S,14.2 ± 0.8
C[C@H]1C[C@](C)(Br)[C@H](O)[C]SN1,38.0 ± 0.8
C[C@H]1C[C@](C)(Br)[C@@H](O)[C]SN1,40.9 ± 0.8

isomer,energy
N#CCCC(=O)OCCCO,0.0
N#CCC[C@]1(O)OCC[C@@H]1O,4.9 ± 0.8
N#CCCC(=O)C(O)CCO,7.1 ± 0.8
N=C1CCC(=O)C1(O)CCO,8.2 ± 0.8
N=C=CCC(=O)C(O)CCO,34.0 ± 0.8
N=C1C[C@H]1C(=O)[C@H](O)CCO,44.5 ± 0.8
N=C1C[C@H]1C(=O)[C@@H](O)CCO,47.4 ± 0.8

isomer,energy
C/C(=C/N)C(C)(N)O,0.0
C/C(O)=C(/C)C(N)N,5.7 ± 0.6
C[C@H](O)[C@@]1(C)N[C@H]1N,18.1 ± 0.6

isomer,energy
CNC=C(N)N,0.0
C[NH2+]/C=C(\[NH-])N,28.3 ± 0.4
CN/C=C(\[NH-])[NH3+],46.6 ± 0.5

isomer,energy
CC1(Cl)SCCC1=N,0.0
C=C1SCCC1(N)Cl,1.6 ± 0.6
C=CC(N)(Cl)C(C)=S,22.0 ± 0.6
C=CC(N)(Cl)C(=C)S,23.9 ± 0.6